Isomers, calculated energies in kcal/mol (gas phase, electronic energies; best shapes found; ±0.5 kcal/mol)

isomer,energy
CC(=O)C(N)C#N,0.0
C/C(O)=C(\N)C#N,1.8
C=C(O)C(N)C#N,8.9